Computed activation energies (gas phase, no zero-point energy; relative to separate molecules; from a machine-learned potential, ±0.8 kcal/mol)

Reactions of CN1NC=C1Cl.CNOC#CS

| product | barrier (kcal/mol) | kind |
|---|---|---|
| CNOC(=C=S)C1(Cl)CNN1C | 14.2 | addition |
| CNOC(=C=S)[C@H]1NN(C)[C@@H]1Cl | 19.4 | addition |